[R]CO with phosphaethene: computed barriers for 7 substituents R (electronic energies, gas phase; relative to separate molecules; closed-shell steps only; lowest routes found; ±2 kJ/mol)

R = tert-butyl: C=P.CC(C)(C)CO → CC(C)(C)CCPO

R,barrier relative to R = H / kJ/mol,reaction energy / kJ/mol
H,0,-199
benzyl,-1,-184
2-furyl,-57,-197
cyclobutyl,-8,-189
tert-butyl,-1,-184
methoxy,-3,-160
2-hydroxyethyl,6,-178
(R = H: 230 kJ/mol)